Computed reactions, easiest found (gas phase, no zero-point energy; reactants and products apart; closed-shell steps only; ±1.8 kJ/mol)

reaction, barrier, reaction energy (kJ/mol)
NC(=O)CCl.O >> NC(O)(O)CCl  178  +13
NC(=O)CCl.O >> N.O=C(O)CCl  182  +18
NC(=O)CCl.O >> CCl.NC(=O)O  335  -23
O.OCCl >> C=O.Cl.O  64  +62
O.OCCl >> Cl.OCO  176  +3
O.OCCl >> O.O=CCl.[H][H]  245  +89
FC(F)CCl.O >> Cl.OCC(F)F  274  +18